Computed reactant, transition state and product (electronic energies, gas phase; ±0.7 kcal/mol)

CC(S)O[N+](=O)[O-] → CC=S.O=[N+]([O-])O

12
reactant, positions in Å
C -1.425 0.775 -0.681
C -0.118 0.402 -0.018
O -0.129 -1.042 -0.018
N 0.851 -1.625 0.800
O 0.879 -2.817 0.711
O 1.522 -0.890 1.485
S 1.252 1.095 -0.966
H -1.548 1.854 -0.656
H -1.437 0.440 -1.717
H -2.252 0.305 -0.153
H -0.064 0.748 1.008
H 2.182 0.931 -0.020

12
transition state, 32 kcal/mol above the reactant
C -1.459 0.821 -0.773
C -0.166 0.748 -0.038
O -0.128 -1.100 0.201
N 0.940 -1.596 0.706
O 1.053 -2.773 0.871
O 1.901 -0.793 1.053
S 1.289 1.211 -0.776
H -1.772 1.866 -0.778
H -1.337 0.491 -1.800
H -2.225 0.233 -0.274
H -0.232 0.894 1.035
H 1.848 0.169 0.349

12
product, 7 kcal/mol relative to the reactant
C -1.611 1.577 -1.274
C -0.542 0.750 -0.654
O 0.184 -1.689 1.354
N 1.327 -1.963 1.659
O 1.714 -2.762 2.460
O 2.320 -1.272 1.008
S 1.022 0.796 -1.071
H -2.054 2.219 -0.510
H -1.227 2.187 -2.086
H -2.409 0.928 -1.638
H -0.849 0.072 0.138
H 1.839 -0.671 0.388

Bond lengths, start to saddle to product (Å; atoms in order): C2–O3 1.44, 1.86, 3.24; S7–H12 1.34, 1.63, 2.22; O6–H12 2.45, 1.19, 0.99


O/C(S)=C1/N[Si]12SS2 → N=C(C(O)=[SH+])[Si-]1SS1 (ring opening)

11
reactant, positions in Å
O 1.378 1.485 -1.191
C 0.446 0.482 -1.154
S -0.250 0.071 -2.710
C 0.115 -0.195 -0.057
N -0.864 -1.253 0.195
Si -0.165 -0.724 1.619
S -0.764 0.047 3.442
S 0.693 -1.610 3.273
H 1.654 1.661 -0.287
H -0.668 1.310 -3.005
H -1.691 -1.395 -0.363

11
transition state, 33 kcal/mol above the reactant
O 1.277 1.219 -1.128
C 0.285 0.303 -1.167
S -0.116 -0.270 -2.771
C -0.296 -0.280 -0.101
N -1.263 -1.130 0.200
Si 0.375 0.017 1.692
S -0.793 -0.132 3.433
S 0.864 -1.488 3.047
H 1.370 1.516 -0.210
H 0.371 0.815 -3.383
H -2.185 -0.690 0.147

11
product, 21 kcal/mol relative to the reactant
O 1.007 0.436 -1.438
C 0.038 -0.119 -0.714
S -0.132 -1.798 -0.794
C -0.727 0.669 0.209
N -1.740 1.424 -0.000
Si 0.001 0.667 2.089
S -0.168 -1.467 2.393
S 1.704 -0.694 1.832
H 1.027 1.387 -1.269
H 0.947 -1.965 -1.578
H -2.073 1.336 -0.964

Changing bonds at start, saddle and product (Å; atoms numbered as listed): N5–Si6 1.67, 2.50, 2.82


C[C@H]1C[C@@]2(NO)C[C@@](C)(O1)O2 → C=C1C[C@@](C[C@H](C)O)(NO)O1

24
reactant, positions in Å
C -0.370 1.059 -2.594
C -0.242 1.052 -1.092
C -1.262 0.131 -0.399
C -0.630 -0.350 0.894
N -1.573 -0.686 1.926
O -2.231 -1.887 1.489
C 0.588 -1.227 0.582
C 1.267 0.144 0.504
C 2.667 0.378 0.974
O 1.115 0.689 -0.785
O 0.253 0.691 1.385
H -0.218 0.055 -2.990
H -1.361 1.405 -2.886
H 0.374 1.722 -3.035
H -0.394 2.060 -0.702
H -1.524 -0.722 -1.025
H -2.167 0.700 -0.185
H -1.038 -0.976 2.739
H -3.159 -1.648 1.539
H 0.584 -1.830 -0.321
H 0.908 -1.795 1.452
H 3.365 -0.072 0.270
H 2.858 1.447 1.022
H 2.810 -0.063 1.957

24
transition state, 66 kcal/mol above the reactant
C -0.378 1.026 -2.672
C -0.010 0.878 -1.206
C -1.084 0.054 -0.461
C -0.612 -0.347 0.922
N -1.684 -0.503 1.871
O -2.388 -1.687 1.472
C 0.600 -1.317 0.978
C 1.347 -0.034 1.147
C 2.646 0.491 1.016
O 1.207 0.234 -1.031
O 0.289 0.704 1.469
H -0.414 0.043 -3.144
H -1.347 1.514 -2.795
H 0.379 1.621 -3.180
H 0.001 1.881 -0.753
H -1.301 -0.854 -1.026
H -2.007 0.627 -0.356
H -1.279 -0.752 2.769
H -3.273 -1.357 1.295
H 0.836 -1.928 0.119
H 0.586 -1.892 1.907
H 2.242 0.662 -0.191
H 2.812 1.437 1.514
H 3.452 -0.227 1.053

24
product, 13 kcal/mol relative to the reactant
C -0.674 1.073 -2.774
C -0.058 0.864 -1.408
C -0.996 0.051 -0.519
C -0.467 -0.248 0.871
N -1.558 -0.419 1.813
O -2.152 -1.691 1.508
C 0.712 -1.237 1.004
C 1.462 -0.022 1.471
C 2.703 0.322 1.787
O 1.192 0.208 -1.615
O 0.362 0.822 1.409
H -0.794 0.114 -3.277
H -1.650 1.548 -2.691
H -0.028 1.701 -3.384
H 0.117 1.831 -0.932
H -1.232 -0.896 -1.008
H -1.926 0.612 -0.406
H -1.142 -0.555 2.730
H -3.067 -1.460 1.336
H 1.065 -1.683 0.080
H 0.548 -2.001 1.761
H 1.781 0.433 -0.889
H 2.944 1.337 2.062
H 3.478 -0.427 1.787

Bond lengths, start to saddle to product (Å; atoms in order): C8–O10 1.41, 2.20, 3.11; C9–H22 1.09, 1.28, 2.83; O10–H22 2.60, 1.40, 0.96